Calculated relative energies of isomers, kJ/mol (gas phase, electronic energies; best shapes found; machine-learned potential)

| isomer | energy |
|---|---|
| OC1(F)BNOc2cscc2CO1 | 0 |
| O=C1C=[S+]C=C1N[BH-]1COC1(O)F | 87 ± 9 |
| O=C(F)[BH-](CO)[NH+]1OC2=CSC=C21 | 196 ± 4 |
| OC1(F)OC[BH-]1[NH+]1OC2=CSC=C21 | 290 ± 4 |

---

| isomer | energy |
|---|---|
| COC(C)/C=C/N | 0 |
| COC(C)/C=C\N | 2 ± 2 |
| CO/C=C/CCN | 25 ± 2 |
| COC/C=C/CN | 37 ± 2 |
| CO[C@H]1C[C@@H]1CN | 60 ± 2 |
| COC1C[C-]1C[NH3+] | 350 ± 2 |

---

| isomer | energy |
|---|---|
| COC/N=C/C(=O)OC | 0 |
| COC/N=C\C(=O)OC | 6 ± 3 |
| COCN1C=C(OC)O1 | 311 ± 3 |

---

| isomer | energy |
|---|---|
| C1=CNCCC1 | 0 |
| C=CC1CCN1 | 118 ± 2 |
| C[C@H]1[C@H]2CCN12 | 160 ± 2 |

---

| isomer | energy |
|---|---|
| O=CNC1=CCOC=N1 | 0 |
| O=C/N=C1/CCOC=N1 | 18 ± 3 |
| O=CNC1=N[C@H]2O[C@H]2C1 | 67 ± 3 |
| [O-]/C=N\C1=CCOC=[NH+]1 | 129 ± 3 |
| O=CNC1=CCO[C]N1 | 138 ± 3 |

---

| isomer | energy |
|---|---|
| N=CN(CS)CC=O | 0 |
| O=CCN/C=N\CS | 16 ± 2 |
| CC1ON(C=N)CS1 | 123 ± 2 |
| C=CON(C=N)CS | 191 ± 2 |

---

| isomer | energy |
|---|---|
| SOC1=C(Br)OCP1 | 0 |
| [S-]/[O+]=C1\PCOC1Br | 40 ± 2 |
| SO[C@H]1P2CO[C@@]12Br | 57 ± 2 |
| C=[PH]=C(OS)C(=O)Br | 78 ± 3 |
| SOC1=C(Br)[OH+]C[P-]1 | 230 ± 2 |

---

| isomer | energy |
|---|---|
| CNC/P=C(/C)CO | 0 |
| C=C(CO)PCNC | 20 ± 2 |
| C=C(CO)[P-]C[NH2+]C | 130 ± 2 |

---

| isomer | energy |
|---|---|
| CC(N)C1(N(C)S)CCCC1 | 0 |
| C[C@H]1C[C@@](C)(N(C)S)[C@H](C)N1 | 0 |
| C=CC[C@](C)([C@H](C)N)N(C)S | 65 ± 3 |

---

| isomer | energy |
|---|---|
| N/C=C/C(F)CN | 0 |
| C=C(F)C(N)CN | 15 ± 2 |
| NC/C=C(/F)CN | 28 ± 2 |
| NCCC1(F)CN1 | 58 ± 2 |